[1,3] hydrogen shift: 22 computed examples (gas phase, no zero-point energy; closed-shell steps only; machine-learned potential)

barrier, reaction energy in kcal/mol
NS/N=C(/S)CO → NSNC(=S)CO: 28.1 ± 0.5, -12.2 ± 0.5
C#CCOC(O)=S → C#CCOC(=O)S: 30.4 ± 0.5, -5.4 ± 0.5
C[C@@]12O[C@@H](CNC1=S)S2 → C[C@@]12O[C@@H](CN=C1S)S2: 39.2 ± 0.6, +12.3 ± 0.6
CC(Br)(CO)O/N=C/O → CC(Br)(CO)ONC=O: 41.9 ± 0.6, -7.2 ± 0.6
OC1=C=N[C]C(F)=C1F → [O-]c1c[n+]#cc(F)c1F: 43.3 ± 2.1, -21.4 ± 2.1
N/C=N\N/C(N)=C/ON → N/C=N\N=C(/N)CON: 46.8 ± 0.7, -19.9 ± 0.6
CCC(O)C(N)=O → CCC(O)C(=N)O: 48.4 ± 0.5, +14.4 ± 0.5
CC1(N)COC(CO)=CN1 → CC1([NH3+])COC(CO)=C[N-]1: 51.7 ± 0.7, +46.4 ± 0.7
CCSS[C@@H](F)[C@@H]([SiH3])C(C)=N → CCSSC(F)/C([SiH3])=C(\C)N: 56.6 ± 0.8, -1.2 ± 0.8
CC1=C(Cl)PC(=O)C1 → CC1=C(Cl)P=C(O)C1: 57.2 ± 0.6, +2.8 ± 0.6
C/C=C(\O)S → CCC(=O)S: 57.4 ± 0.3, -17.2 ± 0.3
C/C(O)=N/C(=O)C(=O)C=O → C=C(O)NC(=O)C(=O)C=O: 66.4 ± 0.7, +7.2 ± 0.7
O=C1CC=CC(Cl)C1 → OC1=CC=CC(Cl)C1: 66.7 ± 0.6, +5.6 ± 0.6
CCC1(F)NNC1=O → CCC1(F)NN=C1O: 66.8 ± 0.6, +12.6 ± 0.6
S=C1OC[SiH]1Cl → SC1=[Si](Cl)CO1: 67.2 ± 0.4, +30.7 ± 0.4
CN1CC=C1N → CN1CCC1=N: 69.0 ± 0.4, -16.8 ± 0.4
CC(=N)C(=O)C(Cl)CN → CC(=N)/C(O)=C(\Cl)CN: 72.0 ± 0.7, +4.7 ± 0.6
CCC(O)C(N)=O → CC/C(O)=C(/N)O: 72.0 ± 0.5, +25.4 ± 0.5
CC1=C[C@@](N)([C@]2(C)CN2)CO1 → CC1=[C-][C@@]([NH3+])([C@]2(C)CN2)CO1: 73.2 ± 0.8, +64.1 ± 0.8
S=C1CC2=CNC1CO2 → SC1=CC2=CNC1CO2: 74.4 ± 0.7, +19.4 ± 0.6
C[BH2-][NH+](C(C)=O)C(C)Cl → C=C(O)[NH+]([BH2-]C)C(C)Cl: 78.4 ± 0.6, +16.8 ± 0.6
CC(=O)O/C(C)=C\C=[NH2+] → C=C(O)O/C(C)=C\C=[NH2+]: 80.1 ± 0.7, +18.6 ± 0.6